Computed reactions, easiest found (gas phase, no zero-point energy; products apart; ±0.4 kcal/mol)

Reactions of C=C(C)CC(C=O)C=O
- C=C1C[C@H](O)[C@@H](C=O)C1: barrier 42.5 kcal/mol, reaction energy -8.2 kcal/mol
- CC1(C)CC(C=O)=CO1: barrier 50.9 kcal/mol, reaction energy -15.4 kcal/mol
- CC1COC=C(C=O)C1: barrier 57.2 kcal/mol, reaction energy -14.4 kcal/mol
- C=C1COCC(C=O)C1: barrier 58.3 kcal/mol, reaction energy 0.1 kcal/mol
- CC1(CC=O)CC=CO1: barrier 62.0 kcal/mol, reaction energy -6.1 kcal/mol
- C=C(C)C/C(C=O)=C/O: barrier 63.3 kcal/mol, reaction energy -5.8 kcal/mol  ([1,3] hydrogen shift)
- C=C(C)C/C(C=O)=C\O: barrier 64.8 kcal/mol, reaction energy -4.4 kcal/mol  ([1,3] hydrogen shift)
- C=C(C)C.O=C=CC=O: barrier 65.5 kcal/mol, reaction energy 14.4 kcal/mol
- CC1=C[C@H](O)[C@H](C=O)C1: barrier 74.0 kcal/mol, reaction energy -11.5 kcal/mol